Computed reactions and their energies (gas phase, no zero-point energy; relative to separate molecules; ±3 kJ/mol)

**C=P.FC(F)(F)OC1=CCC1**
  FC(F)(F)OC1=CCC1CP   ΔE = -106 kJ/mol  (addition)
  FC(F)(F)OC1(CP)C=CC1   ΔE = -101 kJ/mol  (addition)
  CPC1(OC(F)(F)F)C=CC1   ΔE = -100 kJ/mol  (addition)